Computed reactions, easiest found (gas phase, electronic energies; products apart; from a machine-learned potential, ±2 kJ/mol)

reaction, barrier, reaction energy (kJ/mol)
CO[C@H]1[C@H](C)N1SC >> C[CH-]/[N+](=C/OC)SC  162  127
CO[C@H]1[C@H](C)N1SC >> C=S.CO[C@@H]1N[C@H]1C  234  72
CO[C@H]1[C@H](C)N1SC >> CC1C=N1.COSC  331  137